[1,3] hydrogen shift, calculated reaction energy and barrier (gas phase, no zero-point energy; closed-shell steps only; from a machine-learned potential)

(reaction energy, barrier; kJ/mol)
O=C(/C=C/C(O)OC(F)(F)F)CO → O/C=C(O)\C=C\C(O)OC(F)(F)F: 47 ± 4, 297 ± 4
C=C(N)/C(F)=C\Cl → CC(=N)/C(F)=C\Cl: -16 ± 2, 266 ± 2
C=CN1CC=C1N → C=C[NH+]1CC=C1[NH-]: 134 ± 2, 282 ± 2
O=C/C=C/C(O)[SiH3] → OC=C=CC(O)[SiH3]: 105 ± 2, 305 ± 2
O=C(/C=C/CO)OC(F)(F)F → OCC=C=C(O)OC(F)(F)F: 166 ± 3, 336 ± 3
CC/C(O)=N/C(C)F → C/C=C(\O)NC(C)F: 51 ± 2, 299 ± 2
CC(=O)C(O)/C=C\C=O → C/C(O)=C(O)/C=C\C=O: 8 ± 2, 245 ± 2
NC(=O)C(O)/C=C\C(=O)CO → N=C(O)C(O)/C=C\C(=O)CO: 67 ± 3, 227 ± 3
O=C/C=C/C(O)C=O → O=CC(O)C=C=CO: 98 ± 1, 292 ± 2
CC(=O)/C=C\CO → C=C(O)/C=C\CO: 47 ± 1, 283 ± 1
C=C/C(CF)=C(/S)OC → C=CC(CF)C(=S)OC: -56 ± 3, 190 ± 3
C/N=C(\C=O)C(O)S → CN/C(C=O)=C(/O)S: -20 ± 2, 265 ± 2
CC(C)C(=O)/C=C/C(O)CCl → CC(C)=C(O)/C=C/C(O)CCl: 36 ± 3, 296 ± 3
CC1=CNNC(=S)O1 → CC1=CNN=C(S)O1: 14 ± 2, 149 ± 2
COC(O)/C=C/C(=O)C(F)F → COC(O)C=C=C(O)C(F)F: 95 ± 3, 306 ± 3
O=C(O)C(=O)/C=C\CO → O=C(O)C(O)=C=CCO: 71 ± 2, 308 ± 2
CCC(O)/C=C/C(=O)C(C)=O → C=C(O)C(=O)/C=C/C(O)CC: 29 ± 2, 305 ± 2
C[C@@H]1N[C@@H]1C=S → CC1N/C1=C/S: 47 ± 2, 265 ± 2
C=C1POCC1F → CC1=POCC1F: -44 ± 2, 284 ± 2
O=C(Cl)/C=C/C(O)c1ccco1 → OC(Cl)=C=CC(O)c1ccco1: 157 ± 4, 334 ± 4
CC(=O)C(O)/C=C/C(=O)CC#N → CC(=O)C([OH2+])/[C-]=C/C(=O)CC#N: 289 ± 4, 291 ± 4
CC(O)/C=C/C(=O)C=O → CC(O)C=C=C(O)C=O: 90 ± 2, 305 ± 2
NC(=O)C(O)/C=C\C(=O)CO → NC(=O)C(O)/C=C\C(O)=C/O: 62 ± 3, 303 ± 3